Computed reactions, easiest found (gas phase, electronic energies; products apart; ±2 kJ/mol)

**C=C1NCOC1O**
1. C[C@@]12NCO[C@@H]1O2; barrier 183 kJ/mol; ΔE = 37 kJ/mol
2. C=C(C=O)NCO; barrier 193 kJ/mol; ΔE = -15 kJ/mol
3. OCC1=COCN1; barrier 286 kJ/mol; ΔE = 35 kJ/mol  ([1,3] shift of a group)
4. C=O.N=C1CC1O; barrier 299 kJ/mol; ΔE = 216 kJ/mol  (loss of formaldehyde)
5. C/C(=C/O)NC=O; barrier 312 kJ/mol; ΔE = -81 kJ/mol
6. C/C(=C\O)NC=O; barrier 328 kJ/mol; ΔE = -58 kJ/mol